Substituent effects on [R]C(C)CC=O, computed (electronic energies, gas phase; closed-shell steps only; lowest routes found; machine-learned potential)

R = chloromethyl: CC(CCl)CC=O → C=CCCl.C=CO

barrier, kcal/mol
CC(N)CC=O → C=CN.C=CO: 52.1 ± 0.4
COC(C)CC=O → C=CO.C=COC: 56.9 ± 0.3
CC(CC=O)B(O)O → C=CB(O)O.C=CO: 57.0 ± 0.6
C=CC(C)CC=O → C=CC=C.C=CO: 58.3 ± 0.3
CC(C)C(C)CC=O → C=CC(C)C.C=CO: 59.6 ± 0.3
CC(CC=O)C1CC1 → C=CC1CC1.C=CO: 60.4 ± 0.3
CCC(C)CC=O → C=CCC.C=CO: 60.9 ± 0.3
COC(=O)C(C)CC=O → C=CC(=O)OC.C=CO: 61.1 ± 0.4
CC(CC=O)C(C)(C)C → C=CC(C)(C)C.C=CO: 61.3 ± 0.4
CC(=O)C(C)CC=O → C=CC(C)=O.C=CO: 61.4 ± 0.3
COCC(C)CC=O → C=CCOC.C=CO: 61.5 ± 0.3
CCCC=O → C=C.C=CO: 62.1 ± 0.2
CC(C#N)CC=O → C=CC#N.C=CO: 62.5 ± 0.5
CC(CN)CC=O → C=CCN.C=CO: 62.6 ± 0.5
CC(CO)CC=O → C=CCO.C=CO: 63.0 ± 0.3
CC(CCl)CC=O → C=CCCl.C=CO: 63.0 ± 0.5
CC(CC=O)C(F)F → C=CC(F)F.C=CO: 64.0 ± 0.6
CC(CF)CC=O → C=CCF.C=CO: 64.1 ± 0.5
CC(Br)CC=O → C=CBr.C=CO: 65.7 ± 0.4
CC(F)CC=O → C=CF.C=CO: 65.8 ± 0.4
CC(CC=O)C(F)(F)F → C=CC(F)(F)F.C=CO: 66.1 ± 0.6
CC(Cl)CC=O → C=CCl.C=CO: 66.7 ± 0.4